Easiest reactions found, calculated (gas phase, electronic energies; reactants and products apart; closed-shell steps only; ±0.7 kcal/mol)

C#CC1=C(C)COC(Cl)C1
* C=C=C1CC(Cl)OCC1=C, barrier 53.7 kcal/mol, ΔE = +4.7 kcal/mol
* C#CC(/C=C/Cl)=C(\C)CO, barrier 80.6 kcal/mol, ΔE = +17.0 kcal/mol
* C=C=C1CC(Cl)OC=C1C, barrier 84.2 kcal/mol, ΔE = -3.7 kcal/mol

* * *

C/C(N)=C(\N)O.N#CC([SiH3])Br
* C[C@@](N)(C(=N)O)C(=N)[C@@H]([SiH3])Br, barrier 23.8 kcal/mol, ΔE = -19.4 kcal/mol
* C[C@@](N)(/N=C/[C@H]([SiH3])Br)C(N)=O, barrier 29.6 kcal/mol, ΔE = -30.3 kcal/mol
* C=C(N)[C@@](N)(O)C(=N)[C@H]([SiH3])Br, barrier 31.7 kcal/mol, ΔE = -9.0 kcal/mol
* CC(=N)[C@@](N)(O)C(=N)[C@H]([SiH3])Br, barrier 34.5 kcal/mol, ΔE = -16.0 kcal/mol
* C[C@@](N)([SiH2][C@H](Br)C#N)[C@@H](N)O, barrier 43.0 kcal/mol, ΔE = -23.7 kcal/mol
* C/C(N)=C(/O)NC(=N)C([SiH3])Br, barrier 49.8 kcal/mol, ΔE = -17.1 kcal/mol

* * *

OC1CC23C=P12O3.S=C=C1CS1
* O=C1C[C@@H](O)P2S/C(=C3\CS3)[C@H]12, barrier 16.7 kcal/mol, ΔE = -105.8 kcal/mol
* S=C(OC1CC23C=P12O3)C1CS1, barrier 37.5 kcal/mol, ΔE = -42.9 kcal/mol

* * *

CC(O)(CO)/C(O)=C(\F)C[SiH3]
* C=C(F)C(=O)C(C)(O)CO.[SiH4], barrier 63.1 kcal/mol, ΔE = +21.9 kcal/mol
* C[C@@](O)(CO)C(=O)[C@H](F)C[SiH3], barrier 68.4 kcal/mol, ΔE = -9.3 kcal/mol
* CC(=O)/C(O)=C(\F)C[SiH3].CO, barrier 92.7 kcal/mol, ΔE = +9.1 kcal/mol

* * *

CS/C(O)=C(\C)C(C)C
* CC(=C=O)C(C)C.CS, barrier 47.0 kcal/mol, ΔE = +16.9 kcal/mol
* CSC(=O)C(C)C(C)C, barrier 53.8 kcal/mol, ΔE = -20.4 kcal/mol
* CSC(=O)C(C)=C(C)C.[H][H], barrier 54.2 kcal/mol, ΔE = +14.8 kcal/mol
* C.C/C=C(\C)C(=O)SC, barrier 58.2 kcal/mol, ΔE = -2.1 kcal/mol

* * *

ClC(Br)=C=C1CCO1
* Br.ClC#CC1=CCO1, barrier 40.5 kcal/mol, ΔE = +26.5 kcal/mol
* BrC#CC1=CCO1.Cl, barrier 45.7 kcal/mol, ΔE = +24.6 kcal/mol
* C=C.O=C=C=C(Cl)Br, barrier 56.4 kcal/mol, ΔE = +6.1 kcal/mol
* Cl/C(Br)=C/C1=CCO1, barrier 83.3 kcal/mol, ΔE = -11.2 kcal/mol
* ClC1(Br)C#COCC1, barrier 90.2 kcal/mol, ΔE = +29.5 kcal/mol
* OCC=C=C=C(Cl)Br, barrier 91.7 kcal/mol, ΔE = +0.6 kcal/mol